Lowest calculated barriers found (electronic energies, gas phase; reactants and products apart; closed-shell steps only)

reaction, barrier, reaction energy (kJ/mol)
CCC(C)(C)C(C)Br>>Br.C=CC(C)(C)CC,209 ± 2,90 ± 3
CCC(C)(C)C(C)Br>>C.C=C(CC)C(C)Br,370 ± 9,80 ± 2
CCC(C)(C)C(C)Br>>CC=C(C)C.CCBr,441 ± 2,91 ± 2
CCC(C)(C)C(C)Br>>CC.CC(C)=C(C)Br,482 ± 2,88 ± 2
C/C(F)=C/CF.CC1=CC=CC1>>C[C@@]1(F)[C@H](CF)[C@@H]2C=C[C@@]1(C)C2,88 ± 4,-119 ± 4
CC(=S)/C(C)=C1/NC1=C=O>>CC1=C(C)C2=C(N2)C(=O)S1,15 ± 3,-28 ± 3
CC(C)SC#CC(=O)CN>>C=CC.NCC(=O)C=C=S,162 ± 3,42 ± 3
CC(C)SC#CC(=O)CN>>C=N.CC(C)SC=C=C=O,200 ± 3,108 ± 3
CC(C)SC#CC(=O)CN>>CC(C)[S+]=C=C/C([O-])=C/N,258 ± 3,130 ± 9
CC(C)SC#CC(=O)CN>>C#CSC(C)C.C=N.[C-]#[O+],276 ± 3,132 ± 3
CC(C)SC#CC(=O)CN>>CC1(C)SC1=C=C(O)CN,298 ± 3,48 ± 3
CN[C@H](/C=C(\C)P)[C@H](C)N>>CN[C@H]([C@@H]1P[C@@H]1C)[C@H](C)N,227 ± 3,-5 ± 3
CN[C@H](/C=C(\C)P)[C@H](C)N>>CC=N.CN/C=C\C(C)P,242 ± 3,70 ± 3
CN[C@H](/C=C(\C)P)[C@H](C)N>>CN[C@H](CC(C)=P)[C@H](C)N,265 ± 3,2 ± 3
CN[C@H](/C=C(\C)P)[C@H](C)N>>C[NH2+][C@H](/[C-]=C(\C)P)[C@H](C)N,293 ± 3,235 ± 3
CN[C@H](/C=C(\C)P)[C@H](C)N>>C.CNC(C=N)/C=C(\C)P,372 ± 9,79 ± 3
CN[C@H](/C=C(\C)P)[C@H](C)N>>CN[C@@H]1[C@H]([C@@H](C)P)N[C@H]1C,408 ± 3,40 ± 3
C=C1OC=CN=C1C>>C=C=C(C)/N=C\C=O,196 ± 2,128 ± 2
C=C1OC=CN=C1C>>C=C1NC=COC1=C,292 ± 2,44 ± 2
C=C1OC=CN=C1C>>C=C1N=CCOC1=C,303 ± 2,47 ± 2
C=C1OC=CN=C1C>>CC1=C2CC(C=N1)O2,311 ± 2,299 ± 2
C=C1OC=CN=C1C>>C=C1OC=[C-][NH+]=C1C,391 ± 2,219 ± 2
CC1=NCPCO1>>C=NC(C)=O.C=P,166 ± 2,127 ± 2
CC1=NCPCO1>>C=PCNC(C)=O,215 ± 2,-16 ± 2
CC1=NCPCO1>>C=[PH]1CN=C(C)O1,245 ± 2,11 ± 2
CC1=NCPCO1>>C=PC/N=C(/C)O,274 ± 2,38 ± 2
CC1=NCPCO1>>C=C=NCPCO,293 ± 2,146 ± 2
CC1=NCPCO1>>C=C1NCPCO1,294 ± 2,72 ± 2
CC1=NCPCO1>>C/C=N/CPC=O,311 ± 2,54 ± 2
CC(C)(N)O[SiH2]BS>>CC(C)=N.O[SiH2]BS,171 ± 2,64 ± 2
CC(C)(N)O[SiH2]BS>>C.CC(=[NH2+])O/[SiH]=[BH-]/S,345 ± 2,179 ± 2
CC(C)(N)O[SiH2]BS>>C.CC(=N)O[SiH2]BS,420 ± 2,32 ± 2
C=NC(N)PC.CCNN=O>>C=NC(N)P(C)#[N+][O-].CCN,221 ± 9,2 ± 9
C=C1NOC1(C)CC>>CCC1(C)OCC1=N,130 ± 9,-153 ± 2
C=C1NOC1(C)CC>>CC[C@]1(C)ON2C[C@H]21,267 ± 3,43 ± 2
C=C1O[C@H](PN)[C@H]2C[C@H]2[C@@H]1C>>C=C(O)[C@@H](C)[C@@H]1C[C@@H]1/C=P\N,229 ± 3,10 ± 3
C=C1O[C@H](PN)[C@H]2C[C@H]2[C@@H]1C>>C=C[C@@H](C)[C@@H]1C[C@@H]1C(=O)PN,392 ± 3,-16 ± 3
C=C1O[C@H](PN)[C@H]2C[C@H]2[C@@H]1C>>C=C(O/C=P/N)C(C)C1CC1,414 ± 3,83 ± 3
C=C1O[C@](Cl)(Br)[C@@H](C)C[C@H]1C>>Br.C=C1OC(Cl)=C(C)CC1C,148 ± 3,55 ± 3
C=C1O[C@](Cl)(Br)[C@@H](C)C[C@H]1C>>CC(=O)C(C)C/C(C)=C(\Cl)Br,264 ± 3,-10 ± 3
C=C1O[C@](Cl)(Br)[C@@H](C)C[C@H]1C>>C#C[C@H](C)C[C@H](C)[C@@](O)(Cl)Br,296 ± 3,93 ± 3
C=C1O[C@](Cl)(Br)[C@@H](C)C[C@H]1C>>C=C=C(C)C[C@H](C)[C@@](O)(Cl)Br,329 ± 3,86 ± 3